Partners for C/C=C/N: lowest computed barriers found (gas phase, electronic energies; reactants and products apart; closed-shell steps only; from a machine-learned potential, ±0.02 eV)

| partner | products | barrier (eV) | reaction energy (eV) |
|---|---|---|---|
| methyl hydroperoxide | CCC(N)OOC | 1.58 | -1.01 |
| trimethylamine | C/C=C/NC.CNC | 3.51 | 0.16 |
| imidazole | CC(C=N)C1NC=CN1 | 1.49 | 0.34 |
| isoprene | CC1=CC[C@@H](C)[C@H](N)C1 | 1.08 | -1.79 |
| formonitrile oxide | C[C@@H]1C=NO[C@H]1N | 0.46 | -2.12 |
| nitrone | C[C@@H]1CN(C)O[C@H]1N | 0.52 | -1.53 |